Computed reactant, transition state and product (gas phase, no zero-point energy; ±0.6 kcal/mol)

N#CC1(F)NCC1=O → F.N#CC1=NCC1=O (loss of hydrogen fluoride)

Reactant (Å):
N -1.65 -0.28 -2.72
C -1.11 0.05 -1.75
C -0.45 0.40 -0.49
F -0.69 1.74 -0.25
N 0.91 0.01 -0.36
C 0.80 -0.43 1.05
C -0.72 -0.40 0.82
O -1.69 -0.80 1.38
H 1.62 0.67 -0.64
H 1.23 -1.40 1.25
H 1.11 0.30 1.80

Transition state (Å), 52 kcal/mol above it:
N -1.78 0.19 -2.72
C -1.15 0.14 -1.75
C -0.45 -0.11 -0.54
F 0.18 1.99 -0.56
N 0.84 -0.13 -0.31
C 0.74 -0.47 1.14
C -0.78 -0.61 0.86
O -1.75 -0.93 1.46
H 1.27 0.77 -0.68
H 1.28 -1.37 1.42
H 0.97 0.38 1.77

Product (Å), at 1 kcal/mol:
N -2.20 0.03 -2.60
C -1.54 -0.04 -1.65
C -0.79 -0.17 -0.44
F 2.53 1.68 -1.12
N 0.39 0.27 -0.17
C 0.41 -0.29 1.22
C -1.00 -0.83 0.92
O -1.84 -1.46 1.47
H 1.76 1.22 -0.88
H 1.19 -1.03 1.36
H 0.47 0.48 1.98

Changing bonds at start, saddle and product (Å; atoms numbered as listed): C3–F4 1.39, 2.19, 3.87; N5–H9 1.01, 1.06, 1.81; F4–H9 2.58, 1.64, 0.93